Computed reactions, easiest found (electronic energies, gas phase; reactants and products apart; closed-shell steps only; machine-learned potential)

Start: CC(CF)N=S.CP1CC1(N)F
  CC(CF)NSP(C)CC(=N)F   activation energy 4.1 ± 2.2 kcal/mol; reaction energy -58.3 ± 2.2 kcal/mol

* * *

Start: C=NCN1[S+]2[CH-]C12F.CC(C)(O)N=O
  CC(C)(N=O)OCNCN1[S+]2[CH-]C12F   activation energy 33.7 ± 1.0 kcal/mol; reaction energy -12.6 ± 1.0 kcal/mol  (addition)
  C=NCN1SCC1(F)OC(C)(C)N=O   activation energy 36.2 ± 1.0 kcal/mol; reaction energy -23.5 ± 1.0 kcal/mol

* * *

Start: C=C(CC)C1CN1
  C=[NH+][CH-]C(=C)CC   activation energy 38.3 ± 0.5 kcal/mol; reaction energy 14.7 ± 0.5 kcal/mol  (ring opening)
  CC/C(C)=C/C=N   activation energy 56.4 ± 2.1 kcal/mol; reaction energy -20.9 ± 0.5 kcal/mol

* * *

Start: CC1=C(F)[C@H](P)[C@@H]([SiH3])C1
  CC1=CC([SiH3])C=C1F.P   activation energy 53.9 ± 0.6 kcal/mol; reaction energy 16.6 ± 0.6 kcal/mol
  C[C@@]12C[C@H]([SiH3])[C@@H](P1)[C@@H]2F   activation energy 57.3 ± 2.1 kcal/mol; reaction energy -1.6 ± 0.6 kcal/mol
  CC1=C(F)C=C([SiH3])C1.P   activation energy 57.5 ± 2.1 kcal/mol; reaction energy 17.8 ± 0.6 kcal/mol
  C[C@@H]1C[C@H]([SiH3])[C@H]2P[C@@]12F   activation energy 62.4 ± 2.1 kcal/mol; reaction energy 2.7 ± 0.6 kcal/mol
  C[C@H]1C[C@@H]2[SiH2][C@@]1(F)[C@@H]2P   activation energy 75.2 ± 0.6 kcal/mol; reaction energy 9.5 ± 0.6 kcal/mol
  C/C(CC[SiH3])=C(\F)C=P   activation energy 75.3 ± 2.1 kcal/mol; reaction energy 11.8 ± 0.6 kcal/mol

* * *

Start: CCCCOCP
  C=P.CCCCO   activation energy 50.5 ± 0.5 kcal/mol; reaction energy 14.6 ± 0.5 kcal/mol
  C=[PH2]OCCCC   activation energy 80.0 ± 2.1 kcal/mol; reaction energy 6.6 ± 0.5 kcal/mol  ([1,2] shift of a group)

* * *

Start: N[C@H]1OC=C2[C@@H]1C=C[C@H]2O
  N=C[C@H]1C=C[C@@H](O)[C@H]1C=O   activation energy 56.1 ± 0.7 kcal/mol; reaction energy -5.9 ± 0.7 kcal/mol
  N[C@H]1[C@@H](C=O)[C@@H]1/C=C\C=O   activation energy 78.6 ± 0.7 kcal/mol; reaction energy 10.2 ± 0.7 kcal/mol
  N[C@H]1OC=C2[C@@H]1C[C@H]1O[C@@H]21   activation energy 80.7 ± 0.7 kcal/mol; reaction energy 12.4 ± 0.7 kcal/mol
  C=C[C@H]1C(C=O)=CO[C@@H]1N   activation energy 88.5 ± 0.7 kcal/mol; reaction energy -2.4 ± 0.7 kcal/mol

* * *

Start: C#CCCCS.O=COC1CN1
  O[C@H](C=C=CCCS)O[C@H]1CN1   activation energy 38.2 ± 0.8 kcal/mol; reaction energy -4.1 ± 0.8 kcal/mol  (addition)
  O=C/C(=C\OC1CN1)CCCS   activation energy 58.1 ± 0.9 kcal/mol; reaction energy -22.6 ± 0.8 kcal/mol
  C=C(CCCS)C1(OC=O)CN1   activation energy 81.1 ± 2.2 kcal/mol; reaction energy -37.7 ± 0.8 kcal/mol  (addition)
  O=COC1CN1/C=C/CCCS   activation energy 84.9 ± 0.9 kcal/mol; reaction energy -32.9 ± 0.8 kcal/mol  (addition)

* * *

Start: CC(Cl)C1=NS1.ClCC=C1NN1
  C[C@H](Cl)[C@@]1([C@@H](CCl)C2=NN2)NS1   activation energy 19.6 ± 0.8 kcal/mol; reaction energy -27.8 ± 0.8 kcal/mol  (addition)
  C/C(Cl)=C1/SN1C(CCl)C1NN1   activation energy 40.3 ± 0.8 kcal/mol; reaction energy -23.5 ± 0.8 kcal/mol  (addition)